Computed reactions and barriers (gas phase, electronic energies; relative to the pair in contact; products in contact; machine-learned potential, ±0.02 eV)

CC(=O)Oc1cccc[cH:1]1.C[O-:2]>>CC(=O)Oc1cccc[c-:1]1.C[OH:2]
broken C1-H3; formed H3-O2
activation energy 0.32 eV, reaction energy 0.29 eV